Dissociation, calculated reaction energy (gas phase, electronic energies; products in contact; closed-shell steps only; from a machine-learned potential)

reaction energy in kcal/mol
CN(O)C(O)(O)Br>>C[N+](O)=C(O)O.[Br-]  -16.0 ± 0.6
CO/C(C)=C(/N)SN>>COC(C)=C=[NH2+].N[S-]  +59.4 ± 2.1
NN(C#CS)CO/C=C\O>>C=[N+](N)C#CS.[O-]/C=C\O  +46.7 ± 2.1
CC(NO)N(C)C>>CC=[N+](C)C.[NH-]O  +58.9 ± 2.1
C/C=C(/C)C(N)(Br)CC>>C/C=C(/C)C(=[NH2+])CC.[Br-]  +3.5 ± 0.7